Loss of chloride: 4 computed examples (gas phase, no zero-point energy; relative to the pair in contact; products in contact; closed-shell steps only; ±0.6 kcal/mol)

(reaction energy, barrier; kcal/mol)
- C=[N+]([O-])[O-].N#CCCCl → C=CC#N.C=[N+]([O-])O.[Cl-]: -6.8, 17.8
- O=C(F)CCCl.[Br-] → C=C.O=C(F)Br.[Cl-]: 38.9, 65.9
- C=C[O-].O=C(F)CCCl → C=CC(=O)F.CC=O.[Cl-]: -18.1, 13.4
- C=C[O-].O=C(F)CCCl → C=CC(=O)F.C=CO.[Cl-]: -6.1, 3.5